Loss of hydrogen, calculated barrier and reaction energy (electronic energies, gas phase; reactants and products apart; closed-shell steps only)

barrier, reaction energy in kcal/mol
OC1CCC=C1F | OC1=C(F)C=CC1.[H][H] | 64.8 ± 0.5 | 31.6 ± 0.5
CN(C)CF.CS | CN(C)[C]F.CS.[H][H] | 74.2 ± 0.5 | 54.5 ± 0.5
NCCF.NN | N=CCF.NN.[H][H] | 75.3 ± 0.5 | 32.3 ± 0.4
CC(C#CN)CCl | CC(=C=C=N)CCl.[H][H] | 86.4 ± 0.5 | 35.4 ± 0.5
FCS | FC=S.[H][H] | 86.8 ± 0.2 | 30.3 ± 0.2
CCNCCS | C/C=N/CCS.[H][H] | 102.7 ± 0.4 | 26.5 ± 0.4